Calculated reactions, lowest barriers found (gas phase, electronic energies; reactants and products apart; from a machine-learned potential)

**C[C@@H]1OC[C@@]12CC2=O**
  C=C1COC1C.[C-]#[O+]   barrier 43 ± 2 kcal/mol; energy change -19 ± 1 kcal/mol  (retro-[2+1] cycloaddition)
  C=C1COC(C)C1=O   barrier 48 ± 1 kcal/mol; energy change -45 ± 1 kcal/mol
  C=C1CC1=O.CC=O   barrier 57 ± 1 kcal/mol; energy change +12 ± 1 kcal/mol  (retro-[2+2] cycloaddition)
  C=CC1(CO)CC1=O   barrier 63 ± 1 kcal/mol; energy change -10 ± 1 kcal/mol
  C/C=C1/CC1=O.C=O   barrier 63 ± 1 kcal/mol; energy change +16 ± 1 kcal/mol  (retro-[2+2] cycloaddition)

* * *

**N=CC1NO1.O=C1CC2=CNN12**
  N[C@H]([C@@H]1NN=C1C=C=O)[C@H]1NO1   barrier 29 ± 1 kcal/mol; energy change -53 ± 1 kcal/mol